Loss of hydrogen sulfide: 10 computed examples (gas phase, no zero-point energy; relative to separate molecules; closed-shell steps only; machine-learned potential)

barrier in kJ/mol
CN(C(O)S)N1CS1>>CN(C=O)N1CS1.S  124 ± 2
C/N=C/[C@@H](N)[C@H](C)S>>C/C=C(N)/C=N/C.S  289 ± 2
OCN(O)S>>O=NCO.S  241 ± 2
CCCC(S)(S)CC>>CC/C=C(/S)CC.S  241 ± 2
F[C@@H]1CCC[C@H](S)C1>>FC1C=CCCC1.S  292 ± 2
C/C=C(\CS)C(C)N=N>>C=CC(=C)C(C)N=N.S  247 ± 3
C[C@@H]1OC[C@H](Br)[C@H](C)[C@@]1(C)S>>CC1=C(C)[C@@H](C)[C@@H](Br)CO1.S  275 ± 4
CC(O)(S)CN>>CC(=O)CN.S  192 ± 2
CCC#COC.CN(C)C(N)S>>CCC#COC.CN(C)[C]N.S  265 ± 4
O=C(S)/C=C(/O)S>>O=C=CC(O)=S.S  113 ± 2